Calculated reactions, lowest barriers found (gas phase, electronic energies; products apart; closed-shell steps only; ±0.7 kcal/mol)

CO/C(C)=C(\O)Cl
→ COC(C)=C=O.Cl: barrier 55.2 kcal/mol; energy change 20.1 kcal/mol  (loss of hydrogen chloride)
→ COC(C)C(=O)Cl: barrier 60.2 kcal/mol; energy change -17.6 kcal/mol
C=C(C)/C(NC)=C(\C)OC
→ C=C(OC)C(NC)=C(C)C: barrier 40.2 kcal/mol; energy change -1.3 kcal/mol  ([1,5] hydrogen shift)
C=C(CCOCNO)OC
→ C=C(CCOC=N)OC.O: barrier 62.4 kcal/mol; energy change -37.6 kcal/mol  (loss of water)
→ C=C(CCO)OC.C=NO: barrier 62.9 kcal/mol; energy change 5.9 kcal/mol
→ C=C(CCOC(N)O)OC: barrier 79.0 kcal/mol; energy change -46.5 kcal/mol
→ C#CCCOCNO.CO: barrier 82.7 kcal/mol; energy change 35.4 kcal/mol  (loss of methanol)
CC1=COC1(F)C(=O)Cl
→ C/C(C=O)=C(\F)C(=O)Cl: barrier 24.4 kcal/mol; energy change -22.4 kcal/mol  (ring opening)
→ C#CC.O=C(F)C(=O)Cl: barrier 60.1 kcal/mol; energy change 7.4 kcal/mol  (retro-[2+2] cycloaddition)
→ CC1=COC1(F)Cl.[C-]#[O+]: barrier 80.5 kcal/mol; energy change 6.7 kcal/mol  (loss of carbon monoxide)